Lowest calculated barriers found (electronic energies, gas phase; reactants and products apart; from a machine-learned potential, ±2 kJ/mol)

product, reaction energy, barrier (kJ/mol)

From CNSN=S.O=C(Br)/C=C\S
CNSNSC(C=S)C(=O)Br	-73	48

From CC([SiH3])/N=C\C=O
C/C([SiH3])=N/C=C\O	-19	118
CC1N=CCO[SiH2]1	-164	168
CC1NC=CO[SiH2]1	-170	191
C/C=N\C=C=O.[SiH4]	101	238
CO/C=C\N=C\[SiH3]	61	303

From C[C@H]1CCC[C@@]1(N)O
CC1CCCC1=O.N	15	166
CC1CCCC1=N.O	37	209
CCCC(C)C(N)=O	-52	293
CC1CCC=C1O.N	64	307
CCCCCC(N)=O	-45	307
CCCCCC(=N)O	1	383